Loss of hydrogen cyanide, calculated (gas phase, electronic energies; products apart; closed-shell steps only; ±0.02 eV)

reaction energy, barrier in eV
CSC(=O)CC=N | C#N.CSC(C)=O | 0.30 | 4.09
C=NC(=C=O)NNCC | C#N.CCNNC#CO | 1.47 | 2.73
C=NC/N=C1\CCOC1=C | C#N.C=NC1CCOC1=C | 0.31 | 2.00
COBN=C=CC=N | C#N.C=C=NBOC | 0.56 | 3.13
CNC(=C=O)CC=N | C#N.C=C(C=O)NC | -0.34 | 1.71
N=CC=C=C=S | C#CC=S.C#N | 0.70 | 2.18